Calculated reactions (gas phase, electronic energies; relative to separate molecules; closed-shell steps only)

# C/C([O-])=C/C(=O)CC(C)C
- CC([O-])=C=C(O)CC(C)C: barrier 66.6 ± 0.4 kcal/mol
- C.CC(C)CC(=O)C#C[O-]: barrier 83.9 ± 0.4 kcal/mol

# C[C@]12C[C@](O)(C1)N=CO2
- C=C(C)C/C(O)=N\C=O: barrier 43.6 ± 0.7 kcal/mol
- CC1(OC=N)CC(=O)C1: barrier 48.2 ± 0.7 kcal/mol
- CC1(C)CC(=O)N=CO1: barrier 71.7 ± 0.6 kcal/mol

# C/C=C\SCS
- C=S.CCC=S: barrier 36.0 ± 0.5 kcal/mol
- C/C=C\S.C=S: barrier 44.5 ± 0.4 kcal/mol
- CC1CSCS1: barrier 54.8 ± 0.4 kcal/mol
- CC(C=S)CS: barrier 55.6 ± 0.4 kcal/mol
- C=CC=S.CS: barrier 64.4 ± 2.0 kcal/mol

# C=CC1CN1.[SiH4]
- C=CC1CN1[SiH3].[H][H]: barrier 40.7 ± 0.4 kcal/mol
- C=CC(C)N[SiH3]: barrier 58.5 ± 0.5 kcal/mol
- C=C([SiH3])C1CN1.[H][H]: barrier 77.9 ± 0.4 kcal/mol

# C=C/N=C(/C)Cl.C=C1OP1C
- C=C([O-])P(C)CC=[N+]=C(C)Cl: barrier 29.1 ± 2.2 kcal/mol
- C=C=N[C@@](C)(Cl)C[C@@H]1OP1C: barrier 37.8 ± 0.8 kcal/mol

# CC(O)(CO)CCN
- C=C(CO)CCN.O: barrier 70.2 ± 0.6 kcal/mol
- C=CC(C)(O)CO.N: barrier 78.1 ± 0.6 kcal/mol
- C/C(=C/O)CCN.O: barrier 78.3 ± 0.6 kcal/mol
- CC(=O)CO.CCN: barrier 89.3 ± 0.6 kcal/mol
- C.NCCC(=O)CO: barrier 90.8 ± 0.6 kcal/mol
- CC(=O)CCN.CO: barrier 93.8 ± 0.6 kcal/mol
- C=O.CC(O)CCN: barrier 100.1 ± 0.6 kcal/mol

# BC.ClC1CN1
- CB[C@@H]1N[C@H]1Cl.[H][H]: barrier 22.1 ± 0.4 kcal/mol
- BC1(Cl)CN1.C: barrier 29.5 ± 0.4 kcal/mol
- CBCl.CC=N: barrier 29.7 ± 0.4 kcal/mol
- C/[NH+]=C\[BH-](C)Cl: barrier 31.5 ± 0.4 kcal/mol

# C=CC1CN1.c1ccncc1
- C1=C[C@@H]2N=C[C@H]1C[C@H]2[C@H]1CN1: barrier 32.8 ± 0.8 kcal/mol
- C1=CC(C/C=C2/CN2)CN=C1: barrier 57.9 ± 0.8 kcal/mol
- C1=C[C@@H](/C=C\[C@@H]2CN2)N=CC1: barrier 60.4 ± 0.8 kcal/mol
- C=C[C@@H]1CN1[C@H]1C=CN=CC1: barrier 63.3 ± 0.8 kcal/mol
- C=C[C@@]1([C@@H]2C=CCN=C2)CN1: barrier 70.8 ± 0.8 kcal/mol

# C1CC1C1CN1.C=COC
- CO[C@@H](C)C1([C@@H]2CN2)CC1: barrier 89.0 ± 0.8 kcal/mol
- CO[C@@H](C)C1([C@H]2CN2)CC1: barrier 89.1 ± 0.7 kcal/mol
- CO[C@@H](C)[C@]1(C2CC2)CN1: barrier 91.1 ± 0.8 kcal/mol

# FC1CN1.[SiH4]
- C=CF.N[SiH3]: barrier 56.9 ± 0.4 kcal/mol
- C1CN1.F[SiH3]: barrier 58.6 ± 0.4 kcal/mol
- FCCN[SiH3]: barrier 59.7 ± 0.4 kcal/mol
- NCC(F)[SiH3]: barrier 61.3 ± 2.0 kcal/mol
- F[C@@H]1N[C@H]1[SiH3].[H][H]: barrier 78.9 ± 0.4 kcal/mol
- FC1([SiH3])CN1.[H][H]: barrier 82.0 ± 0.4 kcal/mol

# BC.C#CC1CN1
- CB/C=C/C1CN1: barrier -1.9 ± 0.5 kcal/mol

# C1CN1.C=CC(=C)C
- C/C=C(/C)CN1CC1: barrier 41.0 ± 0.6 kcal/mol
- C=CC(C)CN1CC1: barrier 53.2 ± 0.6 kcal/mol
- C1=NC1.CC=C(C)C: barrier 61.9 ± 2.1 kcal/mol
- C=C(C)C(C)N1CC1: barrier 78.7 ± 0.7 kcal/mol